Isomers, calculated energies in eV (electronic energies, gas phase; best shapes found)

C=C(C)C(=C)C=N  0.00
CC(C)=C1C=NC1  0.44 ± 0.02
C=C(C)C1=CNC1  0.69 ± 0.02
CC1=C2CNC2C1  2.21 ± 0.02

---

N[C@@H]1C(=O)C[C@@H]2CCC[C@@H]21  0.00
C=C1O[C@@H]2CCC[C@@H]2[C@@H]1N  0.68 ± 0.03
C=C(O)[C@@H](N)[C@@H]1C=CCC1  1.06 ± 0.03
C[C@]1(O)N[C@H]1[C@@H]1C=CCC1  1.48 ± 0.03
C=C(O)C([NH3+])C1=C[CH-]CC1  3.78 ± 0.03

---

C=C(CCl)C(=N)C(N)=S  0.00
N=C(C(N)=S)[C@@H]1C[C@@H]1Cl  0.38 ± 0.03
N=C(S)C(=N)[C@@H]1C[C@@H]1Cl  1.04 ± 0.03

---

O/C=N\O  0.00
[O-]/[NH+]=C\O  0.49 ± 0.01
O[C]NO  1.42 ± 0.01

---

C1=NNCC12CC2  0.00
N/N=C\C1=CCC1  0.50 ± 0.02
N=NC=C1CCC1  0.64 ± 0.02
C1=NNC12CCC2  0.97 ± 0.02
N/N=C/[C@]12C[C@H]1C2  1.28 ± 0.02

---

O/N=C/c1ccc(C(F)(F)F)cc1  0.00
[O-]/[NH+]=C/c1ccc(C(F)(F)F)cc1  0.54 ± 0.04
O=NCc1ccc(C(F)(F)F)cc1  0.82 ± 0.04
O=N/C=C1\C=CC(C(F)(F)F)=CC1  1.86 ± 0.04
O/N=C/C1=C=CC(C(F)(F)F)=CC1  3.30 ± 0.04

---

O=C1COON1  0.00
OC1=NOOC1  0.06 ± 0.02
O=[NH+]C(=O)C[O-]  0.41 ± 0.09

---

C=CC(C)/C=N\NC(=C)CC  0.00
C=CC(C)/C=N/NC(=C)CC  0.03 ± 0.03
C=CC(C)C/N=N/C(=C)CC  0.10 ± 0.03
C=CC(C)CN1CC(CC)=N1  0.41 ± 0.03

---

C[C@@H]1CCC[C@@H]2NC[C@H]12  0.00
C=CC(C)CCCC=N  0.32 ± 0.03
CCC[C@@H](C)[C@@H]1C=NC1  0.68 ± 0.03
C[C@@H]1CCC[C@@H]2[NH2+]C[C-]12  2.98 ± 0.03

---

CCC#C[SiH](C)N  0.00
C=C=C(C)[SiH](C)N  0.27 ± 0.02
CC1=C([SiH](C)N)C1  0.91 ± 0.02
CC(C)=C=[Si](C)N  1.01 ± 0.02
C=C1C[C-]1[SiH](C)[NH3+]  2.98 ± 0.02